Isomers, calculated energies in kcal/mol (electronic energies, gas phase; best shapes found; ±0.6 kcal/mol)

| isomer | energy |
|---|---|
| C=C(N=N)C(=O)NC | 0 |
| C=C(N=N)C1(C)NO1 | 62 |
| CC1(C2=NNC2)NO1 | 65 |